Computed reactions, easiest found (gas phase, no zero-point energy; relative to separate molecules; products apart, ions in contact; closed-shell steps only; machine-learned potential)

Start: C[C@H]1OC2=C[C@H](N)[C@@H]1C2
  C[C@H]1O[C@]2(/C=C\N)C[C@H]12   Ea = 32 ± 2 kcal/mol, energy change -33 ± 1 kcal/mol

* * *

Start: C=C(C)c1ccc(C(=O)OC)s1
  C=C(C)C(=S)C=C=CC(=O)OC   Ea = 110 ± 1 kcal/mol, energy change 48 ± 1 kcal/mol

* * *

Start: C#Cc1ccc(OC(C)=O)s1
  C#CC1=CCC(=O)S1.C=C=O   Ea = 59 ± 1 kcal/mol, energy change 31 ± 1 kcal/mol
  C#Cc1ccc(OC(=C)O)s1   Ea = 76 ± 1 kcal/mol, energy change 26 ± 1 kcal/mol
  CC(=O)OC1=CC=C=C=CS1   Ea = 88 ± 1 kcal/mol, energy change 53 ± 1 kcal/mol
  C#CC=C=CC(=S)OC(C)=O   Ea = 99 ± 1 kcal/mol, energy change 43 ± 1 kcal/mol
  C#CC(=S)C=C=COC(C)=O   Ea = 107 ± 1 kcal/mol, energy change 47 ± 1 kcal/mol

* * *

Start: CCCN=C=[NH+]COC
  CCC/N=C/[NH+]=C/OC   Ea = 55 ± 1 kcal/mol, energy change -11 ± 1 kcal/mol
  C=O.CCCN=C=[NH+]C   Ea = 74 ± 1 kcal/mol, energy change 2 ± 1 kcal/mol

* * *

Start: CCCC(=S)C(O)Br
  Br.CCCC(=S)C=O   Ea = 36 ± 1 kcal/mol, energy change 15 ± 1 kcal/mol
  CC/C=C(\S)C(O)Br   Ea = 53 ± 1 kcal/mol, energy change 3 ± 1 kcal/mol
  C=CC.OC(Br)C=S   Ea = 62 ± 1 kcal/mol, energy change 29 ± 1 kcal/mol
  CCC/C(S)=C(\O)Br   Ea = 67 ± 1 kcal/mol, energy change 7 ± 1 kcal/mol

* * *

Start: C=C=C1C(N)CC1(CC)CC
  CC#CC(CC)(CC)CC=N   Ea = 44 ± 1 kcal/mol, energy change -7 ± 1 kcal/mol
  CC#CC(N)C/C(=C\C)CC   Ea = 48 ± 1 kcal/mol, energy change -4 ± 1 kcal/mol
  C=C=C(C=N)C(C)(CC)CC   Ea = 91 ± 1 kcal/mol, energy change -8 ± 1 kcal/mol

* * *

Start: FC(=S)[C@]1(N=S)C[C@@H](Cl)O1
  [O-]C(Cl)CC(=[N+]=S)C(F)=S   Ea = 34 ± 2 kcal/mol, energy change 14 ± 2 kcal/mol

* * *

Start: C/C(=C\F)N=N.NCC(Br)CF
  C/C(=N/N)[C@H](F)NC[C@H](Br)CF   Ea = 37 ± 1 kcal/mol, energy change -32 ± 1 kcal/mol
  C/C(=C\F)[N-][NH2+]C(Br)(CN)CF   Ea = 50 ± 2 kcal/mol, energy change 15 ± 1 kcal/mol
  C/C(CF)=N/N[C@H](F)[C@H](Br)CN   Ea = 63 ± 1 kcal/mol, energy change -32 ± 1 kcal/mol